Loss of formaldehyde, calculated barrier and reaction energy (gas phase, electronic energies; products apart; closed-shell steps only; machine-learned potential)

barrier, reaction energy in eV
CO/C=C/COC>>C=CCOC.C=O  2.25 ± 0.01  +0.63 ± 0.01
C=C(C)/C=C/OCO>>C=C(C)/C=C/O.C=O  2.15 ± 0.01  +0.64 ± 0.01
C/C=C/C(OC)C(C)C>>C=O.CC/C=C/C(C)C  2.13 ± 0.02  +0.51 ± 0.02
COC(=S)/N=C(/S)C#N>>C=O.N#CC(S)N=C=S  2.59 ± 0.03  +0.65 ± 0.03
O/C=C/OCF>>C=O.O/C=C/F  3.62 ± 0.02  +0.80 ± 0.02
COC/C=C/OCCCO>>C=CCOCCCO.C=O  2.28 ± 0.02  +0.55 ± 0.02
CC(/C=C/C(=N)O)CO>>C/C=C/CC(=N)O.C=O  2.01 ± 0.03  +0.91 ± 0.03
COCO/C=C/P(C)C>>C=O.CC(C=O)P(C)C  3.51 ± 0.03  -0.11 ± 0.03
C=COCO>>C=O.CC=O  1.54 ± 0.01  +0.24 ± 0.01
COCC1=COC1=O>>C=C1COC1=O.C=O  1.88 ± 0.02  -0.13 ± 0.01
CC1(C(=N)OOCO)CO1>>C=O.CC1(C(=N)OO)CO1  2.38 ± 0.03  +0.71 ± 0.03
CC#CC(C)(C)CO>>C=O.CC=C=C(C)C  2.08 ± 0.01  +0.95 ± 0.02
CO/C(O)=C(/F)OCO>>C=O.CO/C(O)=C(\O)F  2.20 ± 0.03  +0.86 ± 0.03